Computed reactions and barriers (electronic energies, gas phase; products apart; machine-learned potential, ±0.03 eV)

reactant: C/C(=C/C[C:1]1=[S+:2][BH2-]C1C)[OH:3]
product: CC1=CC[C:1]2(C(C)[BH2-][SH+:2]2)[O:3]1
bonds: broken O3–H4; formed C1–O3, S2–H4
barrier: 1.24 eV
reaction energy: -0.29 eV

reactant: C/C(=[CH:3]/CC1=[S+:2][BH2-][CH:1]1C)[OH:4]
product: CC([CH2:3]CC1=[C:1](C)[BH2-][SH+:2]1)=[O:4]
bonds: broken C1–H5, O4–H6; formed S2–H6, C3–H5
barrier: 2.05 eV
reaction energy: -0.30 eV

reactant: C/C(O)=C/C[C:3]1=[S+][BH2-:1][CH:2]1C
product: C/C(O)=C/C[C:3]1=[S+][BH-:1]1[CH2:2]C
bonds: broken B1–H4, C2–C3; formed B1–C3, C2–H4
barrier: 3.19 eV
reaction energy: -0.24 eV


reactant: CCNC(=C=O)[CH:1]([CH3:2])[F:3]
product: CCNC(=C=O)[CH:1]=[CH2:2].[FH:3]
bonds: broken C1–F3, C2–H4; formed F3–H4
barrier: 2.21 eV
reaction energy: 0.56 eV

reactant: CCNC(=[C:1]=O)[CH:2](F)[CH3:3]
product: CCN/C([C:1](=O)[CH3:3])=[CH:2]/F
bonds: broken C2–C3; formed C1–C3
barrier: 3.25 eV
reaction energy: -0.46 eV

reactant: CC(F)C(=C=O)[NH:3][CH2:2][CH3:1]
product: CC(F)C(=C=O)[NH2:3].[CH2:1]=[CH2:2]
bonds: broken C1–H4, C2–N3; formed N3–H4
barrier: 3.26 eV
reaction energy: 0.90 eV